Calculated barriers (gas phase, electronic energies; relative to separate molecules; machine-learned potential, ±0.7 kcal/mol)

**COC1=C(C)C(F)=C=C(O)C1**
→ COC1=C(C)C(F)=CC(=O)C1: barrier 18.7 kcal/mol
→ COc1cc(O)cc(F)c1C: barrier 30.6 kcal/mol
→ COC1(O)CC#CC(F)=C1C: barrier 75.8 kcal/mol

---

**CCC(CCN)C(C)(C)Br**
→ Br.CCC(CCN)=C(C)C: barrier 43.4 kcal/mol
→ Br.C=C(C)C(CC)CCN: barrier 44.1 kcal/mol

---

**C[C@@](N)(F)C[C@H](CN)CCl**
→ CC(=N)CC(CN)CCl.F: barrier 34.5 kcal/mol
→ C=C(N)CC(CN)CCl.F: barrier 36.0 kcal/mol
→ C/C(N)=C/C(CN)CCl.F: barrier 45.0 kcal/mol
→ C=C(CCl)CC(C)(N)F.N: barrier 73.9 kcal/mol
→ C=C(F)CC(CN)CCl.N: barrier 78.7 kcal/mol
→ C=N.CC(N)(F)CCCCl: barrier 104.7 kcal/mol
→ CC(=N)F.CC(CN)CCl: barrier 105.9 kcal/mol

---

**CP1CC1.O=C1SC1(O)Cl**
→ CP1CCC(=O)C(O)(Cl)S1: barrier 27.0 kcal/mol